Partners for COC(=O)/C=C\Br: lowest calculated barriers found (gas phase, electronic energies; relative to separate molecules; from a machine-learned potential, ±0.03 eV)

- nitrone → COC(=O)[C@H]1ON(C)C[C@H]1Br (barrier 0.48 eV, reaction energy -1.31 eV)
- hydrazoic acid → COC(=O)[C@H]1NN=N[C@H]1Br (barrier 0.96 eV, reaction energy -1.03 eV)
- vinyl alcohol → COC(O)(/C=C\Br)CC=O (barrier 1.14 eV, reaction energy -0.20 eV)
- formic acid → COC(=O)CC(Br)OC=O (barrier 1.52 eV, reaction energy -0.70 eV)
- methanethiol → COC(O)(/C=C\Br)SC (barrier 1.74 eV, reaction energy 0.24 eV)
- boron trifluoride → C[O+](C(Br)C=C=O)[B-](F)(F)F (barrier 1.94 eV, reaction energy 0.39 eV)